Isomers, calculated energies in kcal/mol (gas phase, no zero-point energy; best shapes found; machine-learned potential)

ON[C@H]1OO[C@@H](NS)O1  0.0
[O-][NH+]1OC(NO)OC1S  10.7 ± 0.7
ON[C@H]1OON[C@@H](S)O1  23.0 ± 0.7

C=C(CC)OC(=O)CCl  0.0
C/C=C1/COC(CCl)O1  12.7 ± 0.6
C=C(CC)O/C(O)=C\Cl  23.2 ± 0.6

CC(=N)CCC(=N)O  0.0
C=C1NNC(C)(C)O1  28.5 ± 0.6
C=C(C)NNC(=C)O  41.2 ± 0.6

C=C(F)C#C/C=C\C  0.0
C/C=C/C=C1C=C\1F  30.2 ± 0.6
C/C=C/C=C1C=C/1F  30.5 ± 0.6
CC=C=CC1=C(F)C1  38.8 ± 0.6
C=CC1=C[C@]12C[C@H]2F  39.1 ± 0.6

NC1=C2CC=CC2(F)OC1  0.0
N=C(CO)C1=C(F)C=CC1  2.7 ± 0.7
N/C(CO)=C1\C=CC=C1F  2.9 ± 0.7
N=C(CO)C1=CCC=C1F  4.4 ± 0.7
N=C1CO[C@]2(F)C=CC[C@@H]12  9.0 ± 0.7
N=C(CO)C1C=CC=C1F  10.2 ± 0.7

C=C1CCCCCC1(C)F  0.0
C=CCCC(C)(F)C(=C)C  16.8 ± 0.7
C=C(C)C(C)(F)C1CCC1  18.7 ± 0.7

C=C(Cl)/C(=C\C)N=C=C(C)O  0.0
C/C=C1/N(O)[C][C@]2(C)C[C@]12Cl  33.7 ± 0.8
C=CC1(C(=C)Cl)/C(=C/C)N1O  41.5 ± 0.8
C=C(Cl)/C(=C\C)N(O)C#CC  41.9 ± 0.8
C=C(Cl)/C(=C\C)[N+]([O-])=C=CC  45.7 ± 0.8

CC[C@H]1C=C(C)[C@H](C)C1  0.0
C=C1C[C@H](CC)C[C@H]1C  3.4 ± 0.4
C=C(C)C(C)/C=C/CC  18.5 ± 0.4

C/C=N/C1=COCC1=O  0.0
C/C=N/c1cocc1O  5.6 ± 0.6
CC1Nc2cocc2O1  11.3 ± 0.6
C=C/N=C1/[CH-][O+]=CC1O  61.8 ± 2.1

CCC(=O)C1=CB(C)CC1  0.0
C/C=C(\O)C1=CB(C)CC1  7.0 ± 0.7
CB1CCC2(CCC2=O)C1  10.0 ± 0.7
CCC(=[OH+])C1=CC[B-](C)=C1  45.6 ± 2.1